Easiest reactions found, calculated (gas phase, electronic energies; ±2 kcal/mol)

Reactant: CC([O-])=C=C=C=C(F)[N+]#[PH2]
Product: CC([O-])=C=C=C1C(F)[N+]1=P
Barrier: 45 kcal/mol
Reaction energy: -16 kcal/mol